Loss of hydrogen bromide: 12 computed examples (electronic energies, gas phase; products apart; closed-shell steps only; ±0.03 eV)

(barrier, reaction energy; eV)
COC(N)(Br)CBr>>Br.CO/C(N)=C/Br  0.82  0.89
CCCC(Br)NO>>Br.CCC/C=N\O  1.09  0.46
C[C@@](O)(Br)[C@@H]1CCC=N1>>Br.CC(=O)C1CCC=N1  1.32  0.62
NC#COC(S)Br>>Br.NC#COC=S  1.43  0.39
CCC(=C=C(C)Br)OC>>Br.CC#C/C(=C\C)OC  1.49  0.87
C/C=C/CC(C)(S)Br>>Br.C=C(S)C/C=C/C  1.58  0.83
C/C=C/CC(C)(S)Br>>Br.C/C=C/C=C(\C)S  1.68  0.64
C[C@@H]1OCC[C@](Br)(C#N)O1>>Br.CC1OCC=C(C#N)O1  1.73  0.66
CC1=C(CBr)C(=S)CC1>>Br.C=C1CCC(=S)C1=C  1.91  1.24
CCCC(Cl)(Br)CC>>Br.CC/C=C(\Cl)CC  2.03  0.77
CCCC(Cl)(Br)CC>>Br.C/C=C(\Cl)CCC  2.03  0.75
C[C@@H](Br)[C@@H](O)OC(P)=C=O>>Br.C=CC(O)OC(P)=C=O  2.71  1.17